Easiest reactions found, calculated (gas phase, electronic energies; products apart; ±2 kJ/mol)

product, reaction energy, barrier (kJ/mol)

C#C[C@H](C=C)[C@@](C)(O)F
C#CC(C=C)C(C)=O.F	51	193

---

CCC(F)(CN)SN
CC/C(=C/N)SN.F	37	213
CCC(F)(CN)[NH2+][S-]	57	319
CC(F)(CN)CSN	-1	421

---

O=C=C1BCNC1=S
O=C=C1BCN=C1S	61	177
O=C=C=C1NCBS1	48	293
O=C1SC2=NCBC12	137	385
BC(=C=O)C(=S)N=C	153	426